Loss of acetaldehyde, calculated barrier (electronic energies, gas phase; closed-shell steps only; ±3 kJ/mol)

barrier in kJ/mol
CCC(=N)CC(C)O | C=C(N)CC.CC=O | 144
C=COC(C)(S)C(=C)C | C=C(C)C(=C)S.CC=O | 181
CCOCN(C#N)CC | CC=O.CCN(C)C#N | 320
CC(=O)C1(C)CCCC1 | C=C1CCCC1.CC=O | 348
C[C@H](O)[C@H](S)[C@@H](N)CN | CC=O.NCC(N)CS | 391
C[C@H](O)[C@@](P)(Cl)OCl | CC=O.PC(Cl)OCl | 403